Calculated reactions (electronic energies, gas phase; products apart; machine-learned potential)

C=C1[C@H](C)C[C@@:1]1([NH2:2])[C:3]#[N:4] → C=C1C(C)C[C:1]1=[NH:2].[C-:3]#[NH+:4] (fragmentation): broken C1–C3, N2–H5; formed N4–H5; barrier 219 ± 3 kJ/mol, ΔE = 152 ± 3 kJ/mol

C[C@H]1C[C@:3](N)(C#[N:4])[C:2]1=[CH2:1] → CC(C[C:3](N)=C=[NH:4])[C:2]#[CH:1] (rearrangement): broken C1–H5, C2–C3; formed N4–H5; barrier 297 ± 3 kJ/mol, ΔE = 155 ± 3 kJ/mol

C=C1[C@@H](C)[CH2:1][C@@:2]1(C#N)[NH2:3] → C=C1C(C)[CH:1]=[C:2]1C#N.[NH3:3] (loss of ammonia): broken C1–H4, C2–N3; formed N3–H4; barrier 300 ± 3 kJ/mol, ΔE = 67 ± 3 kJ/mol

---

ClC1[N:3]([CH2:2]C=[CH2:1])[NH:4]1 → C([CH3:1])=[CH2:2].ClC1[N:3]=[N:4]1 (loss of propene): broken C2–N3, N4–H5; formed C1–H5; barrier 177 ± 2 kJ/mol, ΔE = 51 ± 2 kJ/mol

C=CC[N:1]1[NH:2][CH:3]1[Cl:4] → C=CC/[N:1]=[CH:3]/[NH:2][Cl:4] (rearrangement): broken N1–N2, C3–Cl4; formed N2–Cl4; barrier 203 ± 9 kJ/mol, ΔE = -45 ± 2 kJ/mol

C=C[CH2:1][N:2]1C(Cl)[NH:3]1 → C=C/[CH:1]=[N:2]/C(Cl)[NH2:3] (rearrangement): broken C1–H4, N2–N3; formed N3–H4; barrier 229 ± 9 kJ/mol, ΔE = -171 ± 2 kJ/mol

C=C[CH2:1][N:2]1C(Cl)[NH:3]1 → C=C/[CH:1]=[N:2]\C(Cl)[NH2:3] (rearrangement): broken C1–H4, N2–N3; formed N3–H4; barrier 233 ± 9 kJ/mol, ΔE = -160 ± 2 kJ/mol

C=CCN1[NH:1][CH:2]1[Cl:3] → C=CCN1[N:1]=[CH:2]1.[ClH:3] (loss of hydrogen chloride): broken N1–H4, C2–Cl3; formed Cl3–H4; barrier 239 ± 2 kJ/mol, ΔE = 127 ± 2 kJ/mol

Cl[CH:4]1N[N:3]1[CH2:2]C=[CH2:1] → C([CH3:1])=[CH2:2].Cl[C:4]1=[N:3]N1 (loss of propene): broken C2–N3, C4–H5; formed C1–H5; barrier 259 ± 2 kJ/mol, ΔE = 130 ± 2 kJ/mol